Calculated reactions (gas phase, electronic energies; relative to the pair in contact; from a machine-learned potential)

C=CC(=O)[CH2:1]CC.[OH-:2] → C=C/C([O-])=[CH:1]\CC.[OH2:2] (hydrogen transfer between molecules): broken C1–H3; formed H3–O2; Ea = 26 ± 1 kJ/mol

CCCC(=O)C=[CH2:1].[OH-:2] → CCC/C([O-])=C\[CH2:1][OH:2] (addition): formed C1–O2; Ea = 34 ± 1 kJ/mol

C=[CH:1]C(=O)CCC.[OH-:2] → C=[C:1]=C([O-])CCC.[OH2:2] (hydrogen transfer between molecules): broken C1–H3; formed H3–O2; Ea = 35 ± 1 kJ/mol

C=CC(=O)C[CH2:1]C.[OH-:2] → C=CC(=O)C[CH-:1]C.[OH2:2] (hydrogen transfer between molecules): broken C1–H3; formed H3–O2; Ea = 77 ± 1 kJ/mol

CC(=O)/C=[CH:1]/OC(C)=O.[OH-:2] → CC(=O)/C=[C-:1]/OC(C)=O.[OH2:2] (hydrogen transfer between molecules): broken C1–H3; formed H3–O2; Ea = 9 ± 2 kJ/mol

C=CC(=O)Cc1c[cH:1]co1.[OH-:2] → C=CC(=O)Cc1c[c-:1]co1.[OH2:2] (hydrogen transfer between molecules): broken C1–H3; formed H3–O2; Ea = 9 ± 2 kJ/mol

CC(=O)/C=[CH:1]/[Si](C)(C)C.C[S-:2] → C/C([O-])=C/[CH:1]([Si](C)(C)C)[S:2]C (addition): formed C1–S2; Ea = 2 ± 3 kJ/mol